Easiest reactions found, calculated (gas phase, no zero-point energy; reactants and products apart)

Start: COC1C[SiH2]1.FC#CNCF

| product | barrier (kcal/mol) | reaction energy (kcal/mol) |
|---|---|---|
| COC1C[SiH2][NH+](CF)/C1=[C-]/F | 28 ± 1 | -41 ± 1 |
| CO[C@@H]1C[Si@H]1/C(=C/F)NCF | 31 ± 1 | -70 ± 1 |

Start: CC#CN(Cl)N=C=C=NC

| product | barrier (kcal/mol) | reaction energy (kcal/mol) |
|---|---|---|
| CC#C/N=N/C(Cl)=C=NC | 15 ± 1 | -42 ± 1 |

Start: C[C@@H]1N[C@@H]([SiH3])[C@@]1(C)CO

| product | barrier (kcal/mol) | reaction energy (kcal/mol) |
|---|---|---|
| C[C@@H]1[NH2+][C@@H]([SiH2-])[C@@]1(C)CO | 51 ± 1 | +35 ± 1 |
| C/C=C(\C)CO.N=C[SiH3] | 60 ± 2 | +16 ± 1 |
| C[C@@H]1N[C@@H]([SiH2]O)C1(C)C | 75 ± 1 | -43 ± 1 |